Calculated reactions, lowest barriers found (gas phase, electronic energies; reactants and products apart; closed-shell steps only; from a machine-learned potential)

Reactant: CN[C@H](NS)[C@@H](C)F
Product: C[NH2+][C@H]([N-]S)[C@@H](C)F
Barrier: 51 ± 1 kcal/mol
Reaction energy: 43 ± 1 kcal/mol

Reactant: CN[C@H](NS)[C@@H](C)F
Product: CN/C=C(/C)F.NS
Barrier: 64 ± 1 kcal/mol
Reaction energy: 19 ± 1 kcal/mol

Reactant: CN[C@H](NS)[C@@H](C)F
Product: C/C=C(/NC)NS.F
Barrier: 66 ± 1 kcal/mol
Reaction energy: 10 ± 1 kcal/mol

Reactant: CN[C@H](NS)[C@@H](C)F
Product: C=CC(NC)NS.F
Barrier: 66 ± 1 kcal/mol
Reaction energy: 18 ± 1 kcal/mol

Reactant: CN[C@H](NS)[C@@H](C)F
Product: C/C(F)=C\NS.CN
Barrier: 74 ± 1 kcal/mol
Reaction energy: 23 ± 1 kcal/mol

Reactant: CCC#CC(C)(C)CN
Product: C=N.CCC=C=C(C)C
Barrier: 52 ± 1 kcal/mol
Reaction energy: 24 ± 1 kcal/mol

Reactant: CCC#CC(C)(C)CN
Product: CCC1=CC(C)(C)CN1
Barrier: 84 ± 1 kcal/mol
Reaction energy: -27 ± 1 kcal/mol

Reactant: CCC#CC(C)(C)CN
Product: C#CC(C)(C)CN.C=C
Barrier: 114 ± 1 kcal/mol
Reaction energy: 30 ± 1 kcal/mol

Reactant: CNNC1CC(F)=C1C
Product: C=C(F)/C(C)=C/NNC
Barrier: 26 ± 1 kcal/mol
Reaction energy: -11 ± 1 kcal/mol

Reactant: CNNC1CC(F)=C1C
Product: C=C(F)/C(C)=C\NNC
Barrier: 34 ± 1 kcal/mol
Reaction energy: -11 ± 1 kcal/mol

Reactant: NCBCC(=O)OCBr
Product: [NH2+]=C[BH-]1CC(OCBr)O1
Barrier: 40 ± 1 kcal/mol
Reaction energy: 7 ± 1 kcal/mol

Reactant: NCBCC(=O)OCBr
Product: C=[O+][BH-](CN)CC(=O)Br
Barrier: 44 ± 1 kcal/mol
Reaction energy: 6 ± 1 kcal/mol

Reactant: NCBCC(=O)OCBr
Product: NCB1CC(OCBr)O1
Barrier: 49 ± 1 kcal/mol
Reaction energy: -13 ± 1 kcal/mol

Reactant: NCBCC(=O)OCBr
Product: NCB/C=C(\O)OCBr
Barrier: 56 ± 1 kcal/mol
Reaction energy: 14 ± 1 kcal/mol

Reactant: C=C1OC(N=S)O1
Product: O=C1CSN=CO1
Barrier: 22 ± 2 kcal/mol
Reaction energy: -66 ± 2 kcal/mol

Reactant: C=C(C)c1cccc[n+]1[B-](F)(F)F
Product: C=C(C)[C@@]12[C@H]3[C@@H](C=[N+]1[B-](F)(F)F)[C@H]32
Barrier: 96 ± 1 kcal/mol
Reaction energy: 63 ± 1 kcal/mol

Reactant: C=C(C)c1cccc[n+]1[B-](F)(F)F
Product: C.C#Cc1cccc[n+]1[B-](F)(F)F
Barrier: 114 ± 1 kcal/mol
Reaction energy: 37 ± 1 kcal/mol

Reactant: C#COC#CO.CC(O)(C(=O)Cl)N1OS1
Product: C#COC(=C=O)[C@](O)(Cl)[C@](C)(O)N1OS1
Barrier: 23 ± 1 kcal/mol
Reaction energy: -48 ± 1 kcal/mol

Reactant: C/C=C1\N=C(F)C1O
Product: CC=C=N/C(F)=C/O
Barrier: 38 ± 1 kcal/mol
Reaction energy: 3 ± 1 kcal/mol

Reactant: C/C=C1\N=C(F)C1O
Product: CC=C=N/C(F)=C\O
Barrier: 51 ± 1 kcal/mol
Reaction energy: 4 ± 1 kcal/mol

Reactant: C/C=C1\N=C(F)C1O
Product: C/C=C(C=O)\N=C\F
Barrier: 53 ± 1 kcal/mol
Reaction energy: -21 ± 1 kcal/mol

Reactant: C/C=C1\N=C(F)C1O
Product: CCC1=NC1(F)C=O
Barrier: 64 ± 1 kcal/mol
Reaction energy: 0 ± 1 kcal/mol

Reactant: C/C=C1\N=C(F)C1O
Product: C=CC1=N[C@H](F)[C@H]1O
Barrier: 76 ± 1 kcal/mol
Reaction energy: -1 ± 1 kcal/mol

Reactant: C/C=C1\N=C(F)C1O
Product: CCC1=NC(F)=C1O
Barrier: 85 ± 1 kcal/mol
Reaction energy: 35 ± 1 kcal/mol